Addition: 10 computed examples (gas phase, no zero-point energy; relative to separate molecules; closed-shell steps only; from a machine-learned potential)

(barrier, reaction energy; kJ/mol)
C#CCC=C=O.c1cc[nH]c1>>C#C[C@@H](C=C=O)[C@@H]1C=CCN1  240 ± 3  16 ± 3
C1=CCC=C1.CP(C)C=C=O>>CP(C)/C=C(\O)C1C=CC=C1  144 ± 3  -68 ± 3
C=NC#CPC.OC12CN1[SiH2]2>>CPC=C=NCOC12CN1[SiH2]2  141 ± 3  -117 ± 3
C=CC(=C)C.CN(C)/C=C/C(=O)O>>C=CC(=C)CC(CN(C)C)C(=O)O  175 ± 4  -41 ± 4
CN(C)/C=C/C(N)=O.NO>>CN(C)/C=C/C(N)(O)ON  154 ± 3  23 ± 3
F.O=C=CF>>O=C(F)CF  108 ± 1  -178 ± 2
C=CO.CN(C)/C=C\CC(=O)O>>CN(C)C(CC=O)CCC(=O)O  84 ± 4  -132 ± 4
C=C=O.C=P>>C#COPC  136 ± 2  -10 ± 1
C=CN(C)C.CSC=C=O>>CS/C=C(\[O-])CC=[N+](C)C  25 ± 3  6 ± 3
C=C(C)C=C=O.c1cc[nH]c1>>C=C(C=C=O)CC1C=CNC1  213 ± 3  10 ± 3